Calculated reactions, lowest barriers found (gas phase, no zero-point energy; products apart; closed-shell steps only; ±1 kcal/mol)

CC(=O)OC(C(N)=O)c1ccccc1

| product | barrier (kcal/mol) | reaction energy (kcal/mol) |
|---|---|---|
| CC(=O)O/C=C1\C=CC=CC1.N=C=O | 71.3 | 46.4 |
| CC(=O)O[C@H]1C(=O)N[C@H]2C=CC=C[C@H]12 | 93.5 | 27.9 |
| CC(=O)O[C@H]1C(=N)O[C@H]2C=CC=C[C@H]12 | 97.6 | 44.2 |

COCC(C(=O)O)c1ccccc1

| product | barrier (kcal/mol) | reaction energy (kcal/mol) |
|---|---|---|
| COC[C@H]1C(=O)O[C@H]2C=CC=C[C@H]12 | 82.1 | 31.7 |

COCC(C(N)=O)c1ccccc1

| product | barrier (kcal/mol) | reaction energy (kcal/mol) |
|---|---|---|
| COCCc1ccccc1.N=C=O | 87.1 | 16.7 |